Reactions found by calculation (gas phase, no zero-point energy; reactants and products apart; machine-learned potential, ±0.6 kcal/mol)

reactant: CC(=NC[CH2:2][BH2:1])[CH3:3]
product: C/C(=N/C[CH3:2])[CH2:3][BH2:1]
bonds: broken B1-C2, C3-H4; formed B1-C3, C2-H4
barrier: 39.5 kcal/mol
reaction energy: -1.6 kcal/mol

reactant: BCC[N:1]=C(C)[CH3:2]
product: BCC[NH:1]C(C)=[CH2:2]
bonds: broken C2-H3; formed N1-H3
barrier: 64.9 kcal/mol
reaction energy: 3.0 kcal/mol

reactant: C[C:3](C)=[N:2]CC[BH2:1]
product: C[CH:3](C)[N:2]1CC[BH:1]1
bonds: broken B1-H4; formed B1-N2, C3-H4
barrier: 70.2 kcal/mol
reaction energy: -32.9 kcal/mol


reactant: C[C@@H](O)[C@@:3](C)(C#[C:4]Cl)[O:2][CH3:1]
product: CC(O)[C:3](C)=C=[CH:4]Cl.[CH2:1]=[O:2]
bonds: broken C1-H5, O2-C3; formed C4-H5
barrier: 49.4 kcal/mol
reaction energy: 5.2 kcal/mol

reactant: CO[C@:1](C)(C#CCl)[C@@H:2](C)[OH:3]
product: CO[CH:1](C)C#CCl.C[CH:2]=[O:3]
bonds: broken C1-C2, O3-H4; formed C1-H4
barrier: 92.3 kcal/mol
reaction energy: 17.1 kcal/mol

reactant: CO[C@](C)(C#CCl)[C@@H:1]([CH3:2])[OH:3]
product: COC(C)(C#CCl)[CH:1]=[O:3].[CH4:2]
bonds: broken C1-C2, O3-H4; formed C2-H4
barrier: 94.8 kcal/mol
reaction energy: 16.5 kcal/mol


reactant: C1CO[C:2]([BH2:1])([CH3:3])N=N1
product: C1C[O+]=[C:2]([CH2:3][BH3-:1])N=N1
bonds: broken B1-C2, C3-H4; formed B1-C3, B1-H4
barrier: 25.7 kcal/mol
reaction energy: 17.4 kcal/mol

reactant: C[C:2]1([BH2:1])OC[CH2:4]N=[N:3]1
product: C[C:2]1=[N+:3]([BH3-:1])N=[CH:4]CO1
bonds: broken B1-C2, C4-H5; formed B1-N3, B1-H5
barrier: 42.5 kcal/mol
reaction energy: -19.1 kcal/mol

reactant: B[C:1]1(C)N=N[CH2:2][CH2:3][O:4]1
product: B/[C:1](C)=N\N=[CH2:2].[CH2:3]=[O:4]
bonds: broken C1-O4, C2-C3
barrier: 46.9 kcal/mol
reaction energy: 21.2 kcal/mol


reactant: C=C/[N:5]=[CH:6]/SC.C[P:1]1N[C:3](=[O:4])[CH2:2]1
product: C=C[NH:5][CH:6](SC)[O:4][C:3]12N[P:1]1(C)=[CH:2]2
bonds: broken C2-H7; formed P1-C3, O4-C6, H7-N5
barrier: 39.1 kcal/mol
reaction energy: 19.0 kcal/mol

reactant: C=[CH:5]/N=C/SC.C[P:1]1C[C:2](=[O:3])[NH:4]1
product: C=[CH:5]/N=C/SC.C[P:1]12=[N:4][C:2]1([OH:3])C2
bonds: broken N4-H6, C5-H7; formed P1-C2, O3-H7, H6-C5
barrier: 61.6 kcal/mol
reaction energy: 15.2 kcal/mol